Calculated reaction path (gas phase, electronic energies; machine-learned potential, ±0.7 kcal/mol)

CC1=NC(C)(F)OC(=O)S1 → CC(=S)/N=C(/C)F.O=C=O (retro-[4+2] cycloaddition)

Reactant (Å):
C 2.2 0.8 1.3
C 0.9 0.3 0.8
N 0.7 0.1 -0.4
C -0.5 -0.6 -0.8
C -0.8 -0.4 -2.3
F -0.4 -1.9 -0.5
O -1.7 -0.1 -0.1
C -1.8 -0.2 1.2
O -2.8 -0.2 1.8
S -0.3 -0.0 2.1
H 2.8 1.1 0.4
H 2.0 1.8 1.9
H 2.7 0.1 2.0
H -0.9 0.7 -2.5
H 0.0 -0.8 -2.8
H -1.7 -0.9 -2.5

Transition state (Å), 23.2 kcal/mol above it:
C 2.2 0.8 1.4
C 0.9 0.3 0.9
N 0.7 0.1 -0.4
C -0.2 -0.6 -1.0
C -0.7 -0.4 -2.3
F -0.2 -1.9 -0.6
O -2.0 -0.2 -0.1
C -2.1 -0.2 1.1
O -3.0 -0.2 2.0
S -0.4 0.2 2.1
H 2.8 1.0 0.5
H 2.1 1.6 2.0
H 2.7 -0.0 1.9
H -0.8 0.7 -2.5
H 0.0 -0.7 -3.0
H -1.6 -0.9 -2.5

Product (Å), at -4.0 kcal/mol:
C 2.3 0.6 1.3
C 0.8 0.6 1.1
N 0.5 0.6 -0.3
C 0.1 -0.4 -0.9
C -0.3 -0.4 -2.3
F 0.1 -1.6 -0.3
O -2.8 -0.4 -0.1
C -3.2 -0.3 0.9
O -3.7 -0.2 2.0
S -0.3 0.7 2.3
H 2.7 1.5 0.8
H 2.5 0.7 2.4
H 2.7 -0.3 0.9
H -0.3 0.6 -2.7
H 0.4 -1.1 -2.9
H -1.3 -0.8 -2.4

Bond lengths, start to saddle to product (Å; atoms in order): C4–O7 1.42, 2.06, 3.00; C8–S10 1.77, 2.03, 3.37